Easiest reactions found, calculated (gas phase, no zero-point energy; products apart; closed-shell steps only; ±0.7 kcal/mol)

Start: COCCC(=O)/C=C(\O)c1ccncc1

| product | barrier (kcal/mol) | reaction energy (kcal/mol) | kind |
|---|---|---|---|
| COCC/C(O)=C/C(=O)c1ccncc1 | 5 | 0 | [1,5] hydrogen shift |

* * *

Start: CSCC(=O)/C=C(/O)Cl

| product | barrier (kcal/mol) | reaction energy (kcal/mol) | kind |
|---|---|---|---|
| CSCC(=O)C=C=O.Cl | 47 | 5 | loss of hydrogen chloride |
| C=C(O)/C=C(/O)Cl.C=S | 49 | 38 |  |
| CSCC(=O)CC(=O)Cl | 56 | -15 | [1,3] hydrogen shift |
| CSCC(O)=C=C(O)Cl | 64 | 30 | [1,3] hydrogen shift |
| CSC/C(O)=C\C(=O)Cl | 68 | -12 | [1,5] hydrogen shift |

* * *

Start: COC/C(O)=C/C(=O)C[N+](=O)[O-]

| product | barrier (kcal/mol) | reaction energy (kcal/mol) | kind |
|---|---|---|---|
| COCC(=O)/C=C(\O)C[N+](=O)[O-] | 5 | 1 | [1,5] hydrogen shift |
| C=[N+]([O-])OC(O)(C=C=O)COC | 51 | 32 | [3,3] sigmatropic shift |
| COC/C(O)=C/C(=O)/C=[N+](/[O-])O | 58 | 3 | [1,3] hydrogen shift |
| COC/C(O)=C/C(=O)CON=O | 76 | 1 | [1,2] shift of a group |
| COC/C([O-])=C/C(=O)C[N+](=O)O | 84 | 45 |  |

* * *

Start: CC(C)CC(=O)/C=C(\O)CCO

| product | barrier (kcal/mol) | reaction energy (kcal/mol) | kind |
|---|---|---|---|
| C/C(O)=C/C(=O)CC(C)C.C=O | 92 | 17 | loss of formaldehyde |
| CC(C)CC(=O)C=C=O.CCO | 98 | 25 | loss of ethanol |